Computed reactions, easiest found (gas phase, no zero-point energy; relative to the pair in contact; ±0.7 kcal/mol)

# CC#C/C=C\C=O.O=[N+]=O
- C=C=C(/C=C\C=O)[N+](=O)O: activation energy 11.9 kcal/mol   energy change -22.3 kcal/mol